Computed activation energies (electronic energies, gas phase; relative to separate molecules; from a machine-learned potential, ±0.8 kcal/mol)

**C#N.CC(=O)C1=CC(=O)NC1=O**
* CC1=C2C(=O)NC(=O)C2N=CO1, barrier 25 kcal/mol  ([4+2] cycloaddition)
* C/C(O)=C1\C(=O)NC(=O)C1C#N, barrier 34 kcal/mol  (addition)
* CC1=C2C(=O)NC(=O)C2C=NO1, barrier 36 kcal/mol  ([4+2] cycloaddition)
* C/C(OC#N)=C1/CC(=O)NC1=O, barrier 57 kcal/mol  (addition)
* CC(=O)C1=CC(=O)N(C=N)C1=O, barrier 67 kcal/mol  (addition)
* CC(=O)C1=C2NC(=O)C1N=CO2, barrier 68 kcal/mol  ([4+2] cycloaddition)

**C#N.O=C1C=C(C(F)(F)F)C(=O)N1**
* N=COC1=NC(=O)C(C(F)(F)F)=C1, barrier 33 kcal/mol  (addition)
* O=C1NC2=C(C(F)(F)F)C1N=CO2, barrier 71 kcal/mol  ([4+2] cycloaddition)
* O=C1NC2=CC1(C(F)(F)F)N=CO2, barrier 74 kcal/mol  ([4+2] cycloaddition)
* N#C[C@@H]1C(=O)NC(=O)[C@H]1C(F)(F)F, barrier 85 kcal/mol  (addition)

**F.O=C1C=C(CF)C(=O)N1**
* NC(=O)/C=C(/CF)C(=O)F, barrier 38 kcal/mol
* O=C1CC(F)(CF)C(=O)N1, barrier 52 kcal/mol  (addition)
* O=C1NC(=O)[C@@H](CF)[C@@H]1F, barrier 54 kcal/mol  (addition)